Calculated reactions (electronic energies, gas phase; relative to separate molecules; closed-shell steps only; from a machine-learned potential)

# C#CC(=C)OCCSN

| product | barrier (kcal/mol) |
|---|---|
| C#CC(C)=O.C=CSN | 48.8 ± 0.7 |
| C=C=C=C.NSCC=O | 54.5 ± 0.7 |
| C#CC(=C)OCC=S.N | 57.6 ± 0.6 |
| C#CC1CNSCCO1 | 63.0 ± 0.6 |
| C=C1OCC(SN)C1=C | 65.2 ± 2.1 |

---

# CC1=NNC(N)(N)C1=O

| product | barrier (kcal/mol) |
|---|---|
| CC1=C([O-])C(N)([NH3+])N=N1 | 46.9 ± 0.7 |
| C[C@]12NN[C@](N)(N1)C2=O | 84.9 ± 0.6 |

---

# C[C@H](N)[C@@H](Br)[C@@H](O)C#N

| product | barrier (kcal/mol) |
|---|---|
| Br.C/C(N)=C\C(O)C#N | 55.9 ± 0.6 |
| C[C@H]([NH3+])[C-](Br)[C@@H](O)C#N | 59.8 ± 0.6 |
| C[C@@H]1NC(=N)[C@H](O)[C@@H]1Br | 63.4 ± 0.6 |
| CC(N)/C(Br)=C/C#N.O | 74.3 ± 0.6 |
| C/C(N)=C/Br.N=C=CO | 78.4 ± 0.6 |

---

# C#CC(=C=O)[C@H](C=C)[C@@H](C)Cl

| product | barrier (kcal/mol) |
|---|---|
| C#CC(=C=O)/C=C/C.C=CCl | 59.0 ± 0.8 |
| C#C/C(C=O)=C/C=C.C=CCl | 68.6 ± 0.9 |
| C=C=C=C=O.C=C=CC(C)Cl | 74.4 ± 0.8 |

---

# N=CO/C(=C\CF)C(=O)CF

| product | barrier (kcal/mol) |
|---|---|
| [O-]/C(CF)=C1\OC=[NH+]C1CF | 32.7 ± 0.8 |
| N=COC(/C=C/F)=C(\O)CF | 37.8 ± 0.8 |
| NC1OC(=C\CF)/C(=C\F)O1 | 45.4 ± 0.8 |
| C#N.O=C(CF)/C(O)=C/CF | 60.0 ± 0.8 |
| C=N.O=C(/C=C/F)C(=O)CF | 68.4 ± 0.8 |
| C=C=C(OC=N)C(=O)CF.F | 75.2 ± 0.8 |

---

# CCOC1C(=O)OC1=S

| product | barrier (kcal/mol) |
|---|---|
| CCOC=C=O.O=C=S | 29.5 ± 0.6 |
| CCOC=C=S.O=C=O | 34.2 ± 0.6 |
| CC=O.O=C1C=C(S)O1 | 60.4 ± 0.7 |

---

# CC[C@H](C)/C=C(\Cl)[C@@H](C)Cl

| product | barrier (kcal/mol) |
|---|---|
| C/C=C(Cl)/C=C(\C)CC.Cl | 55.8 ± 0.7 |
| C=C/C(Cl)=C/C(C)CC.Cl | 56.5 ± 0.7 |
| C/C=C\[C@@H](Cl)[C@@H](C)Cl.C=C | 66.3 ± 0.7 |

---

# C/C(=C\Cl)CF.NC1(F)NP1Cl

| product | barrier (kcal/mol) |
|---|---|
| C[C@](CF)(CCl)N1P(Cl)[C@@]1(N)F | 57.1 ± 0.8 |
| C[C@](CF)(CCl)N[C@]1(F)NP1Cl | 60.4 ± 0.8 |
| C[C@](CF)(CCl)N[C@@]1(F)NP1Cl | 64.6 ± 0.8 |
| C[C@H](CF)[C@H](Cl)N[C@@]1(F)NP1Cl | 64.6 ± 0.8 |